Calculated reactions, lowest barriers found (gas phase, electronic energies; relative to separate molecules; from a machine-learned potential)

C=C/C=C/CO.CO

| product | reaction energy (kJ/mol) | barrier (kJ/mol) | kind |
|---|---|---|---|
| CC(/C=C/CO)CO | -102 ± 1 | 228 ± 8 | addition |